Computed reactions and their energies (gas phase, no zero-point energy; relative to separate molecules; products apart, ions in contact; closed-shell steps only; machine-learned potential)

# C=COC(C=C)N(C)C

| product | reaction energy (kcal/mol) |
|---|---|
| CN(C)/C=C/CCC=O | -18.2 ± 0.6 |
| C/C=C/N(C)C.C=C=O | 3.0 ± 0.6 |
| C=CC(CC=O)N(C)C | -10.7 ± 0.6 |
| C=C=CN(C)C.CC=O | 18.6 ± 0.6 |
| C=CO/C=C\C.C=NC | 16.0 ± 0.6 |
| CN(C)[C@@H]1O[C@@H]2CC[C@H]12 | 5.4 ± 0.6 |
| C=C/C=N\C.CCC=O | -2.8 ± 0.6 |

# CC[SiH2][N+]1(CS)[BH2-]C1NS

| product | reaction energy (kcal/mol) |
|---|---|
| CC[SiH2][N+]([BH2-]S)(C=N)CS | -24.2 ± 0.7 |

# CNC(=O)C#CC#CO

| product | reaction energy (kcal/mol) |
|---|---|
| CNC(=O)C#CC=C=O | -28.3 ± 0.6 |
| CNC(O)=C=C=C=C=O | -6.0 ± 0.6 |
| C#CC#CO.CN=C=O | 18.4 ± 0.6 |

# C#CNOCO

| product | reaction energy (kcal/mol) |
|---|---|
| C=C=N.O=CO | -61.9 ± 0.4 |
| C=O.N=C=CO | -25.7 ± 0.4 |
| C=C=[NH+][O-].C=O | 22.8 ± 0.5 |

# C=CO[C@@H](/C=C/C(=C)C)[C@H]1CO1

| product | reaction energy (kcal/mol) |
|---|---|
| C=C(C)[C@@H](/C=C/[C@H]1CO1)CC=O | -13.1 ± 0.5 |
| C=CO[C@@H]([C@@H]1C=C(C)C1)[C@H]1CO1 | 8.7 ± 0.5 |
| C=COC(/C=C/C(=C)C)CC=O | -22.6 ± 0.5 |
| C=COC(/C=C/C(=C)C)C(C)=O | -29.2 ± 0.5 |

# NOC1(S)NO1.[SiH3]CN1CC1

| product | reaction energy (kcal/mol) |
|---|---|
| N=C(S)ON.O[SiH2]CN1CC1 | -91.2 ± 0.8 |
| C=[N+]1CC1.NOC([O-])(S)N[SiH3] | 6.4 ± 2.1 |